Calculated reactions, lowest barriers found (gas phase, electronic energies; reactants and products apart; closed-shell steps only; from a machine-learned potential)

Start: C#[N+][O-].O=Cc1ccco1

| product | barrier (kcal/mol) | reaction energy (kcal/mol) |
|---|---|---|
| [O-][N+]#CC1C=CO/C1=C/O | 32.3 ± 0.7 | 5.8 ± 0.7 |
| O=C(/C=N\O)c1ccco1 | 36.1 ± 0.7 | -32.3 ± 0.7 |
| [O-][N+]1=COC=C2OC=CC21 | 41.7 ± 2.1 | 3.0 ± 0.7 |

Start: BC.FC(F)(F)c1ccc(-c2ccco2)cc1

| product | barrier (kcal/mol) | reaction energy (kcal/mol) |
|---|---|---|
| CB[C@]1(C(F)(F)F)C=C[C@@H](c2ccco2)C=C1 | 38.6 ± 1.2 | 3.0 ± 1.2 |
| CBC1C=CO/C1=C1/C=CC(C(F)(F)F)=CC1 | 60.9 ± 1.2 | 10.1 ± 1.2 |

Start: CN.O=Cc1ccc(F)cc1

| product | barrier (kcal/mol) | reaction energy (kcal/mol) |
|---|---|---|
| CNC(O)c1ccc(F)cc1 | 27.4 ± 0.8 | -9.7 ± 0.8 |
| CN[C@@H]1C=C(F)C=C[C@H]1C=O | 52.8 ± 0.8 | 20.0 ± 0.8 |
| NCC1C=C(F)C=C/C1=C/O | 53.0 ± 2.2 | 8.3 ± 0.8 |
| CNC1CC(F)=CC=C1C=O | 59.8 ± 0.8 | 12.3 ± 0.8 |
| CNC=O.Fc1ccccc1 | 62.8 ± 0.8 | -11.8 ± 0.8 |
| CN[C@@H]1C=C(C=O)C=C[C@H]1F | 69.2 ± 0.8 | 15.3 ± 0.8 |
| NC[C@]1(F)C=C[C@@H](C=O)C=C1 | 71.7 ± 0.8 | 12.0 ± 0.8 |

Start: C=C/N=C(\C)C(=C)CC

| product | barrier (kcal/mol) | reaction energy (kcal/mol) |
|---|---|---|
| C=C(CC)C1(C)CC=N1 | 42.9 ± 0.6 | 8.6 ± 0.6 |
| C=CN1CC1C(=C)CC | 80.5 ± 2.1 | 21.1 ± 0.6 |

Start: COC(C)(N)COC1=NC1

| product | barrier (kcal/mol) | reaction energy (kcal/mol) |
|---|---|---|
| CC(=N)COC1=NC1.CO | 55.4 ± 0.7 | 15.4 ± 0.7 |
| C=C(COC1=NC1)OC.N | 75.8 ± 0.7 | 18.5 ± 0.7 |
| C=N[C@@H]1C[C@](N)(OC)CO1 | 89.5 ± 0.7 | -27.6 ± 0.7 |

Start: CCC(C)/C(CO)=C(/C)F

| product | barrier (kcal/mol) | reaction energy (kcal/mol) |
|---|---|---|
| C/C=C(\CO)C(C)F.C=C | 62.5 ± 0.7 | 26.8 ± 0.7 |
| C=C(F)C(=C)C(C)CC.O | 70.8 ± 0.8 | 10.3 ± 0.7 |
| CC[C@@H](C)[C@]1([C@@H](C)F)CO1 | 77.6 ± 0.7 | 10.5 ± 0.7 |
| C=C=C(CO)C(C)CC.F | 78.2 ± 0.7 | 25.9 ± 0.7 |
| C[C@@H](F)[C@@]1(CO)CC[C@@H]1C | 106.9 ± 0.7 | 2.5 ± 0.7 |

Start: BO.N#Cc1ccc(C=O)cc1

| product | barrier (kcal/mol) | reaction energy (kcal/mol) |
|---|---|---|
| N#Cc1ccc(COBO)cc1 | 12.4 ± 0.8 | -52.0 ± 0.8 |
| N#CC1=CC/C(=C\OBO)C=C1 | 21.1 ± 0.9 | -26.3 ± 0.8 |
| N#CC1=C[C@@H](BO)[C@H](C=O)C=C1 | 39.7 ± 0.9 | 3.3 ± 0.8 |
| N#C[C@]1(BO)C=C[C@H](C=O)C=C1 | 50.1 ± 0.8 | 6.8 ± 0.8 |
| BO[C@]1(C=O)C=C[C@@H](C#N)C=C1 | 77.4 ± 0.9 | 30.4 ± 0.8 |

Start: CO.O=Cc1cccs1

| product | barrier (kcal/mol) | reaction energy (kcal/mol) |
|---|---|---|
| COC(O)c1cccs1 | 33.7 ± 0.6 | -10.1 ± 0.6 |
| COC1CC=C(C=O)S1 | 61.4 ± 0.6 | 2.0 ± 0.6 |